Loss of methanethiol, calculated reaction energy and barrier (gas phase, electronic energies; products apart; closed-shell steps only; ±0.6 kcal/mol)

reaction energy, barrier in kcal/mol
C/C=C(/CCCC)SC>>CC=C=CCCC.CS  34.9  84.7
CSN1CNNC1C>>CC1N=CNN1.CS  0.2  81.4
CSC(O)(BN(C)C)CO>>CN(C)BC(=O)CO.CS  14.0  47.3
CSC(=S)S>>CS.S=C=S  0.8  38.0